Calculated reactions (gas phase, electronic energies; closed-shell steps only; from a machine-learned potential, ±3 kJ/mol)

Reactant: CC[C@@](C)(SC)[C@@H](C)[SiH3]
Product: C=C(CC)C(C)[SiH3].CS
Barrier: 261 kJ/mol